Isomers, calculated energies in kJ/mol (gas phase, electronic energies; best shapes found)

C=C1/C(=N\O)CC1CN < C=C(N=O)/C(C)=C/CN < CC1=C(N=O)CC1CN < C[C@@H]1/C(=N\[O-])C[C@H]1C=[NH2+]
0, 48 ± 9, 55 ± 9, 189 ± 9

OCC1(O)CCOCN1 < OCCC1(O)COCN1 < C=NC(O)(CO)CCO
0, 7 ± 3, 36 ± 3

CCC1(CBr)COC(C)(C)O1 < CCC(CO)(CBr)CC(C)=O < CC[C@@]1(CBr)COC[C@@H](C)O1 < C=C(C)OC(CC)(CO)CBr
0, 7 ± 3, 43 ± 3, 106 ± 3

C=C1C[C@@H](O)N[C@H]1Br < C=C1C[C@@H](O)N[C@@H]1Br < C=C(CN)CC(=O)Br < C=C(CC=O)C(N)Br < C=C(/C=C/O)C(N)Br < NC(Br)=C1CC(O)C1
0, 7 ± 2, 12 ± 2, 35 ± 2, 60 ± 2, 99 ± 2

C/C=N/C(C)C=C=O < C/C=N/C(C)C#CO < CCN1C(=C=O)C1C < C=CNC(C)C#CO < C/C=[NH+]/C(C)C#C[O-]
0, 128 ± 2, 132 ± 2, 150 ± 2, 169 ± 2

N=C([C@@H](Br)CO)[C@](N)(O)C=O < N[C@@]1(O)CON=C1[C@@H](Br)CO < NC1(O)CON/C1=C(\Br)CO < N[C@@]12CON[C@]1([C@@H](Br)CO)O2
0, 97 ± 3, 154 ± 3, 188 ± 3

CCNC(C)(O)CNC=O < CCN1OCNCC1(C)O < C=NCC(C)(O)N(O)CC
0, 198 ± 3, 243 ± 3

CON(C=C=NN)CC(C)N < CON(CC#[N+][NH-])CC(C)N < CON(/C=C/[N-]N)CC(C)=[NH2+]
0, 33 ± 3, 115 ± 9

O=NC1=NSCCO1 < C=CSNC(=O)N=O < O=CCS/N=C/N=O < C=CO/C(N=O)=N\S < C[C@@H]1O[C@]1(N=O)N=S
0, 6 ± 9, 44 ± 2, 98 ± 2, 189 ± 9

CSB1CCCNC1 < C=CB(CNC)SC < C=CB([S-])C[NH+](C)C < CSB1CN(C)C1C
0, 74 ± 2, 83 ± 2, 107 ± 2